Calculated barriers (gas phase, no zero-point energy; relative to separate molecules; closed-shell steps only; from a machine-learned potential)

reaction, barrier (kcal/mol)
COC(=O)/C=C/C(F)F.NN>>CO/C(O)=C/C(NN)C(F)F  23 ± 1
COC(=O)/C=C/C(F)F.NN>>COC(=O)CC(NN)C(F)F  36 ± 1
COC(=O)/C=C/C(F)F.NN>>COC(O)(/C=C/C(F)F)NN  41 ± 1
C/C=C(\Cl)CC1CO1>>C/C=C(Cl)/C=C/CO  60 ± 1
C/C=C(\Cl)CC1CO1>>C/C=C(\Cl)CC(C)=O  62 ± 2
C/C=C(\Cl)CC1CO1>>C=COC(C)C(=C)Cl  62 ± 1
C/C=C(\Cl)CC1CO1>>C/C=C(\Cl)CCC=O  62 ± 2
C/C=C(\Cl)CC1CO1>>CC=C=CC1CO1.Cl  69 ± 1
COC(=O)/C=C/Cl.c1ccncc1>>COC(=O)[C@@H]1[C@@H]2C=C[C@@H](N=C2)[C@H]1Cl  31 ± 1
C=CC(C)(CC)CNO>>C/C=C(\C)CC.C=NO  45 ± 1
C=CC(C)(CC)CNO>>CC[C@@]1(C)CNO[C@@H]1C  56 ± 1
C=CC(C)(CC)CNO>>C=CC(C)(C=N)CC.O  61 ± 1
C=CC(C)(CC)CNO>>CCC1(C)CCONC1  67 ± 1
CC(=O)O.COC(=O)/C=C\C(F)(F)F>>COC(O)(/C=C\C(F)(F)F)OC(C)=O  17 ± 1
CC(=O)O.COC(=O)/C=C\C(F)(F)F>>COC(=O)C(CC(F)(F)F)OC(C)=O  56 ± 1
C/C=C\C(=O)OC.NO>>C/C=C\C(O)(NO)OC  47 ± 1
C/C=C\C(=O)OC.NO>>C/C=C\C(=O)ON.CO  50 ± 1